Calculated reaction path (electronic energies, gas phase; ±0.6 kcal/mol)

O=C1CC2N=C2CP1Cl → N#CC1CC(=O)P(Cl)C1

14
reactant, positions in Å
O 1.49 -0.15 -2.02
C 1.02 -0.26 -0.92
C 0.24 -1.49 -0.47
C -1.08 -1.04 0.13
N -1.09 -0.85 1.66
C -1.02 0.17 0.91
C -0.45 1.51 0.84
P 1.34 1.09 0.39
Cl 1.80 2.63 -0.85
H 0.12 -2.14 -1.33
H 0.82 -2.01 0.30
H -2.00 -1.37 -0.33
H -0.46 2.04 1.79
H -0.89 2.10 0.04

14
transition state, 50.3 kcal/mol above the reactant
O 1.71 -0.17 -2.02
C 1.14 -0.25 -0.96
C 0.18 -1.40 -0.60
C -1.07 -0.92 0.03
N -0.92 -0.42 2.57
C -0.97 -0.35 1.37
C -0.45 1.20 0.71
P 1.36 1.02 0.42
Cl 1.66 2.65 -0.77
H -0.03 -1.93 -1.52
H 0.73 -2.05 0.09
H -1.86 -0.53 -0.60
H -0.67 1.82 1.57
H -0.99 1.54 -0.17

14
product, -39.3 kcal/mol relative to the reactant
O 2.33 -0.68 -1.25
C 1.35 -0.30 -0.67
C 0.01 -1.03 -0.68
C -0.89 -0.36 0.36
N -0.37 -1.30 2.75
C -0.61 -0.89 1.70
C -0.60 1.15 0.30
P 1.25 1.28 0.36
Cl 1.62 2.61 -1.16
H -0.42 -0.87 -1.68
H 0.15 -2.09 -0.54
H -1.95 -0.55 0.15
H -1.06 1.69 1.12
H -0.97 1.56 -0.64

Bond lengths, start to saddle to product (Å; atoms in order): C4–N5 1.55, 2.59, 2.62; C6–C7 1.46, 1.76, 2.48; C4–C7 2.72, 2.31, 1.54


CO/C(C#N)=N/C(C)O → CC=O.COC(=N)C#N (loss of acetaldehyde)

17
reactant, positions in Å
C 1.64 -0.31 -2.22
O 0.68 0.73 -2.03
C -0.10 0.59 -0.95
C -1.04 1.69 -0.84
N -1.81 2.55 -0.68
N -0.02 -0.37 -0.14
C -0.92 -0.44 1.01
C -0.20 0.07 2.24
O -1.36 -1.76 1.15
H 2.34 -0.33 -1.38
H 2.15 -0.06 -3.14
H 1.14 -1.27 -2.30
H -1.83 0.14 0.83
H 0.05 1.13 2.13
H -0.85 -0.05 3.10
H 0.72 -0.49 2.39
H -0.58 -2.32 1.20

17
transition state, 51.0 kcal/mol above the reactant
C 1.33 -0.85 -2.25
O 0.56 0.35 -2.17
C 0.02 0.61 -0.99
C -0.75 1.83 -0.97
N -1.36 2.81 -0.92
N 0.14 -0.10 0.06
C -0.92 -0.30 1.23
C -0.34 0.21 2.52
O -0.96 -1.63 1.06
H 2.15 -0.82 -1.53
H 1.72 -0.88 -3.26
H 0.70 -1.72 -2.06
H -1.82 0.25 0.93
H -0.22 1.30 2.51
H -1.02 -0.06 3.33
H 0.62 -0.26 2.71
H 0.13 -1.25 0.17

17
product, 9.8 kcal/mol relative to the reactant
C 0.98 -1.02 -2.09
O 0.72 0.38 -2.26
C 0.72 1.12 -1.13
C 0.47 2.51 -1.46
N 0.26 3.62 -1.72
N 0.89 0.78 0.07
C -1.48 -0.85 1.43
C -0.93 -0.27 2.69
O -0.88 -1.63 0.72
H 1.97 -1.17 -1.66
H 0.94 -1.43 -3.09
H 0.22 -1.47 -1.46
H -2.49 -0.52 1.15
H -0.77 0.80 2.53
H -1.66 -0.38 3.50
H 0.01 -0.75 2.96
H 1.03 -0.22 0.18

Bond lengths, start to saddle to product (Å; atoms in order): N6–C7 1.46, 1.59, 3.18; O9–H17 0.96, 1.45, 2.43; N6–H17 2.43, 1.15, 1.02


COC(/C=C(/C)O)=C(\C)O → CC(=O)C=C=C(C)O.CO (loss of methanol)

22
reactant, positions in Å
C -0.75 1.67 -1.25
O 0.44 0.93 -0.99
C 0.43 0.33 0.27
C -0.43 -0.84 0.44
C -0.77 -1.67 -0.57
C -1.68 -2.85 -0.42
O -0.34 -1.52 -1.84
C 1.23 0.82 1.23
C 2.06 2.05 1.12
O 1.37 0.20 2.44
H -0.66 2.05 -2.27
H -1.63 1.03 -1.17
H -0.84 2.50 -0.55
H -0.85 -1.05 1.41
H -1.16 -3.75 -0.74
H -2.55 -2.73 -1.06
H -1.99 -2.97 0.61
H 0.18 -0.70 -1.88
H 3.12 1.79 1.19
H 1.83 2.72 1.95
H 1.88 2.56 0.18
H 0.97 -0.67 2.39

22
transition state, 39.9 kcal/mol above the reactant
C -1.03 1.76 -1.14
O 0.24 1.14 -0.97
C 0.34 0.17 0.60
C -0.65 -0.79 0.60
C -0.80 -1.58 -0.57
C -1.72 -2.77 -0.55
O -0.20 -1.29 -1.63
C 1.46 0.56 1.19
C 2.28 1.77 0.96
O 1.97 -0.22 2.20
H -1.24 1.86 -2.20
H -1.81 1.16 -0.66
H -0.98 2.74 -0.67
H -1.40 -0.82 1.38
H -1.17 -3.63 -0.15
H -2.04 -3.01 -1.56
H -2.58 -2.60 0.09
H 0.20 0.24 -1.44
H 3.29 1.47 0.68
H 2.35 2.35 1.88
H 1.87 2.39 0.17
H 1.43 -1.01 2.26

22
product, 20.5 kcal/mol relative to the reactant
C -0.78 1.87 -1.79
O 0.56 1.55 -1.46
C 0.46 -0.41 1.27
C -0.68 -0.94 0.90
C -0.90 -1.47 -0.47
C -2.13 -2.31 -0.66
O -0.14 -1.23 -1.39
C 1.64 0.08 1.59
C 2.02 1.51 1.47
O 2.65 -0.69 2.10
H -1.09 1.40 -2.72
H -1.47 1.57 -0.99
H -0.84 2.95 -1.90
H -1.50 -1.04 1.60
H -2.13 -3.14 0.05
H -2.18 -2.68 -1.68
H -3.02 -1.71 -0.45
H 0.62 0.59 -1.42
H 2.94 1.59 0.89
H 2.21 1.93 2.46
H 1.24 2.07 0.96
H 2.36 -1.61 2.13

Changing bonds at start, saddle and product (Å; atoms numbered as listed): O2–C3 1.40, 1.84, 3.36; O7–H18 0.97, 1.59, 1.97; O2–H18 1.88, 1.02, 0.97